Calculated reactions (gas phase, no zero-point energy; relative to separate molecules; ±3 kJ/mol)

**C=C(F)C=O.CC(C)(F)CN**
* CC(C)(F)CNCC(F)C=O, barrier 170 kJ/mol
* CC(C)(F)CNC(C)(F)C=O, barrier 195 kJ/mol
* CC(F)(CN)CC/C(F)=C\O, barrier 241 kJ/mol
* C=CF.CC(C)(F)CNC=O, barrier 252 kJ/mol